Computed reactions, easiest found (gas phase, no zero-point energy; reactants and products apart; closed-shell steps only)

C=O.FB(F)F

| product | barrier (kJ/mol) | reaction energy (kJ/mol) |
|---|---|---|
| FBF.O=CF | 232 ± 2 | +129 ± 2 |
| [OH+]=C[B-](F)(F)F | 290 ± 2 | +72 ± 2 |


CC(=O)C=O.FB(F)F

| product | barrier (kJ/mol) | reaction energy (kJ/mol) |
|---|---|---|
| CC(=O)C(F)OB(F)F | 88 ± 3 | -22 ± 3 |
| C=C(O)/C=[O+]/[B-](F)(F)F | 270 ± 3 | -28 ± 3 |


CC(=O)OC=O.FB(F)F

| product | barrier (kJ/mol) | reaction energy (kJ/mol) |
|---|---|---|
| CC(=O)OB(F)F.O=CF | 94 ± 3 | +25 ± 3 |


C1=CCC=C1.COCC=O

| product | barrier (kJ/mol) | reaction energy (kJ/mol) |
|---|---|---|
| COCC(O)C1C=CC=C1 | 111 ± 2 | -75 ± 2 |
| CO[C@H](C=O)[C@@H]1C=CCC1 | 154 ± 2 | -92 ± 2 |
| CO/C=C/OC1C=CCC1 | 156 ± 2 | -17 ± 2 |
| COCC(=O)C1C=CCC1 | 159 ± 2 | -104 ± 2 |
| CO[C@H](C=O)[C@H]1C=CCC1 | 182 ± 9 | -91 ± 2 |
| COCCOC1C=CC=C1 | 188 ± 2 | -4 ± 2 |
| O=CCOCC1C=CCC1 | 241 ± 9 | -87 ± 2 |
| O[C@H]1COC[C@H]2C=CC[C@@H]12 | 242 ± 2 | -140 ± 2 |
| COC[C@H]1C=CC[C@H]1C=O | 244 ± 2 | -89 ± 2 |
| CO[C@H]1C=CC[C@H]1CC=O | 320 ± 9 | -100 ± 2 |
| C[C@H]1C=CC[C@H]1OCC=O | 324 ± 9 | -96 ± 2 |


C1=CCC=C1.CC(=O)OC=O

| product | barrier (kJ/mol) | reaction energy (kJ/mol) |
|---|---|---|
| C[C@]1(OC=O)O[C@@H]2C=C[C@H]1C2 | 104 ± 2 | -19 ± 2 |
| CC(=O)OC(O)C1C=CC=C1 | 151 ± 2 | -72 ± 2 |
| C=C(OC=O)OC1CC=CC1 | 189 ± 2 | +27 ± 2 |
| CC(=O)OC(=O)C1C=CCC1 | 280 ± 2 | -107 ± 2 |


C1=CCC=C1.CCC=O

| product | barrier (kJ/mol) | reaction energy (kJ/mol) |
|---|---|---|
| CC[C@H]1O[C@H]2C=C[C@@H]1C2 | 95 ± 2 | -37 ± 2 |
| CCC(=O)C1C=CCC1 | 151 ± 2 | -105 ± 2 |
| C/C=C\OC1C=CCC1 | 153 ± 2 | -13 ± 2 |
| C/C=C\OC1CC=CC1 | 177 ± 2 | -14 ± 2 |
| O=CCCC1C=CCC1 | 256 ± 2 | -75 ± 2 |
| CCC(=O)C1CC=CC1 | 342 ± 2 | -103 ± 2 |
| O=CCCC1CC=CC1 | 384 ± 2 | -75 ± 2 |


C1=CCC=C1.CS(=O)C=O

| product | barrier (kJ/mol) | reaction energy (kJ/mol) |
|---|---|---|
| CS(=O)C1OC2C=CC1C2 | 53 ± 3 | -68 ± 3 |
| CSO.O=CC1=CC=CC1 | 132 ± 3 | -70 ± 3 |
| CS(=O)C(=O)C1C=CCC1 | 199 ± 3 | -121 ± 3 |


C1=CCC=C1.N#Cc1ccc(C=O)cc1

| product | barrier (kJ/mol) | reaction energy (kJ/mol) |
|---|---|---|
| N#CC1=C[C@H]2[C@@H]3C=C[C@@H](C3)[C@@]2(C=O)C=C1 | 108 ± 4 | +24 ± 4 |
| N#CC1=CCC(C=O)=CC1C1=CCC=C1 | 251 ± 4 | +18 ± 4 |


C1=CCC=C1.O=CC(F)(F)F

| product | barrier (kJ/mol) | reaction energy (kJ/mol) |
|---|---|---|
| FC(F)(F)[C@H]1O[C@@H]2C=C[C@H]1C2 | 56 ± 3 | -77 ± 3 |
| OC(C1C=CC=C1)C(F)(F)F | 96 ± 3 | -97 ± 3 |
| O=C(C1C=CCC1)C(F)(F)F | 134 ± 3 | -112 ± 3 |
| O=C(C1CC=CC1)C(F)(F)F | 147 ± 3 | -110 ± 3 |
| FC(F)(F)COC1C=CC=C1 | 162 ± 3 | -39 ± 3 |
| O=C[C@H]1C=C[C@@H](C(F)(F)F)C1 | 271 ± 3 | -131 ± 3 |


C1=CCC=C1.O=CC(F)F

| product | barrier (kJ/mol) | reaction energy (kJ/mol) |
|---|---|---|
| FC(F)[C@H]1O[C@H]2C=C[C@@H]1C2 | 57 ± 3 | -70 ± 3 |
| O=C(C(F)F)C1C=CCC1 | 138 ± 3 | -111 ± 3 |
| FC(F)COC1C=CC=C1 | 169 ± 3 | -27 ± 3 |
| FC(F)=COC1C=CCC1 | 175 ± 3 | +4 ± 3 |
| FC(F)=COC1CC=CC1 | 189 ± 3 | +7 ± 3 |
| OC(C1=CCC=C1)C(F)F | 295 ± 3 | -92 ± 3 |


C1=CCC=C1.Nc1ccc(C=O)cc1

| product | barrier (kJ/mol) | reaction energy (kJ/mol) |
|---|---|---|
| NC1=C[C@H]2[C@@H]3C=C[C@@H](C3)[C@@]2(C=O)C=C1 | 123 ± 4 | +40 ± 4 |


C1=CCC=C1.CC(C)C=O

| product | barrier (kJ/mol) | reaction energy (kJ/mol) |
|---|---|---|
| CC(C)C(O)C1C=CC=C1 | 126 ± 2 | -50 ± 2 |
| CC(C)=COC1C=CCC1 | 153 ± 2 | -20 ± 2 |
| CC(C)C(=O)C1C=CCC1 | 162 ± 2 | -104 ± 2 |
| C[C@H](C=O)C[C@@H]1C=CCC1 | 254 ± 2 | -76 ± 2 |